Isomers, calculated energies in eV (gas phase, electronic energies; best shapes found; machine-learned potential)

CCO[C@]1(C)C[C@]12CN=CO2 < C=NCC(C)(C=C=O)OCC < C=NC[C@H]1C(=O)[C@@]1(C)OCC < C=NC[C@H]1C(=O)[C@]1(C)OCC < C=NCOC1(OCC)C=C1C < C=NCOC1=CC1(C)OCC
0.00, 0.26 ± 0.03, 1.23 ± 0.03, 1.30 ± 0.03, 1.92 ± 0.03, 2.25 ± 0.03

CC[C@H]1C(=O)C[C@H]1OC < CCC(=C=O)C(C)OC < CCC#COC(C)OC
0.00, 0.03 ± 0.02, 1.37 ± 0.02

C=C/C(C)=C\C(=O)Cl < C=C(C)/C=C\C(=O)Cl < C[C@]12C[C@H]1[C@H]2C(=O)Cl < CC1(/C=C(\O)Cl)C=C1
0.00, 0.19 ± 0.02, 1.18 ± 0.02, 2.46 ± 0.02

COC1CCC(=O)C1 < COC1C=C(O)CC1 < COC1CC=C(O)C1 < C=C(CCC=O)OC < COC(C)CC=C=O < C=C(O)C/C=C/OC
0.00, 0.47 ± 0.01, 0.52 ± 0.01, 0.73 ± 0.01, 0.92 ± 0.01, 1.13 ± 0.01

CC/C(C)=C(/C=O)CC < C=C(CC)C(C=O)CC < C/C=C1\C[C@H](O)[C@@H]1CC
0.00, 0.19 ± 0.02, 0.76 ± 0.02

CC(Cl)/C(Br)=C(/F)C#N < CC(Cl)(C#N)/C(Br)=C/F < CC1=C(Br)C(F)(Cl)C1=N < CC1(Cl)C(=N)C(F)=C1Br < C/C(Cl)=C(/Br)C(F)=C=N < CC1(Cl)[C]NC(F)=C1Br < CC1=C(NCl)C(F)=C1Br
0.00, 0.13 ± 0.03, 0.49 ± 0.03, 0.65 ± 0.03, 1.20 ± 0.03, 1.58 ± 0.03, 3.58 ± 0.03

C[C@H](N)[C@H](C#N)[C@@H](O)C(=O)F < C[C@H](N)[C@@H]1C(=N)O[C@H]1C(=O)F < C[C@H](N)[C@@H]1C(=N)O/C1=C(/O)F
0.00, 0.56 ± 0.03, 1.81 ± 0.03

CC(=O)C(C)N(C)C < CC(CC=O)N(C)C < C=C(O)C(C)N(C)C
0.00, 0.30 ± 0.02, 0.35 ± 0.02

CC(=N)C12NP1(C)=C2C < C=C1/C(=C(/C)N)NP1C < C=C1C2(C(C)N)N=P12C < C=C([P-]C)C(=N)C(C)=[NH2+]
0.00, 0.31 ± 0.03, 0.37 ± 0.03, 1.49 ± 0.09

CCCOC(C)CC#N < C=C=NC(C)OCCC < C=CN1CC1OCCC
0.00, 1.18 ± 0.03, 1.83 ± 0.03